Isomers by computed energy, kcal/mol (gas phase, electronic energies; best shapes found)

| isomer | energy |
|---|---|
| CCC1=NN(S)[C@H]2C[C@@H]12 | 0 |
| CC/C(=N/NS)C1=CC1 | 39 ± 1 |
| CCC(/N=N/S)C1=CC1 | 40 ± 1 |
| CCC(NN=S)C1=CC1 | 41 ± 1 |
| CC/C(=[NH+]/[N-]S)C1=CC1 | 53 ± 1 |

| isomer | energy |
|---|---|
| NNC1=CCC1CNC=O | 0 |
| N/N=C1\[C@H]2CNCO[C@@H]1C2 | 10 ± 1 |
| C=NC[C@H]1C[C@@H](O)/C1=N/N | 15 ± 1 |
| C=NCOC1CC/C1=N\N | 25 ± 1 |

| isomer | energy |
|---|---|
| C=CC#CC(C=C=O)CC | 0 |
| CCC=C=C=CCC=C=O | 9 ± 1 |
| C#COC(=C=CCC)C=C | 40 ± 1 |
| C=[C-]/[O+]=C(\C#CCC)C=C | 66 ± 2 |

| isomer | energy |
|---|---|
| C=C(N=C=O)C(=O)Cl | 0 |
| C=NC(=C=O)C(=O)Cl | 25 ± 1 |
| O=C1C=C(C(=O)Cl)N1 | 29 ± 1 |
| C=NC(=O)C(Cl)=C=O | 30 ± 1 |
| O=C(Cl)C12CN1C2=O | 52 ± 1 |
| [CH]N1C(=O)C1C(=O)Cl | 98 ± 1 |